Computed activation energies (gas phase, electronic energies; relative to separate molecules; closed-shell steps only; from a machine-learned potential)

reaction, barrier (kcal/mol)
C=C(N=C=COC)SC>>COC1[C]N=C(SC)C1,34.9 ± 0.6
C=C(N=C=COC)SC>>C=[S+]C(=C)[N-]/C=C\OC,42.8 ± 2.1
C=C(N=C=COC)SC>>C#CSC.COCC#N,49.8 ± 0.6
C=C(N=C=COC)SC>>C=C(SC)[NH+]1[C-]=COC1,54.8 ± 2.2
C=C(N=C=COC)SC>>COC1=CN=C(SC)C1,56.6 ± 0.7
C=C(N=C=COC)SC>>COC#C/N=C(/C)SC,72.3 ± 0.7
CCC(C)OCCS>>CCC(C)SCCO,67.6 ± 0.6
CCC(C)OCCS>>C=CS.CCC(C)O,68.2 ± 0.6
CCC(C)OCCS>>C=CCC.OCCS,70.0 ± 0.6
CCC(C)OCCS>>C/C=C/C.OCCS,71.4 ± 0.6
CCC(C)OCCS>>C=S.CCC(C)OC,80.3 ± 0.6
CCC(C)OCCS>>CC[C@@H](C)O[C@@H](C)S,83.0 ± 0.6
CCC(C)OCCS>>CCCC.O=CCS,91.2 ± 2.1
CON1COC1(C)OC>>C=NOC.COC(C)=O,37.5 ± 0.6
CON1COC1(C)OC>>C=O.CO/N=C(/C)OC,42.8 ± 0.6
C=C1NC1(C)C.CCC(=S)BO>>CCC(S)(BO)CC1=NC1(C)C,6.1 ± 0.9
C=C1NC1(C)C.CCC(=S)BO>>CCC(BO)SCC1=NC1(C)C,9.9 ± 0.8
C=C1NC1(C)C.CCC(=S)BO>>CCC(=S)[BH-](O)[N+]12CC1C2(C)C,64.0 ± 0.9
C=C1NC1(C)C.CCC(=S)BO>>CCC(=S)BOCC1NC1(C)C,67.1 ± 0.8
C=C1NC1(C)C.CCC(=S)BO>>CC1(C)NC1(C)CCC(=S)BO,106.5 ± 0.8
CS[C@@H]1C[C@@H](/C=C/F)[SiH2]1>>CS[C@@H]1CC=C[C@@H](F)[SiH2]1,51.4 ± 0.6
CS[C@@H]1C[C@@H](/C=C/F)[SiH2]1>>C[SiH2]C(/C=C/F)CC=S,73.8 ± 0.7
C=CC(O)SP.OCCCO>>C[C@@H](OCCCO)[C@@H](O)SP,53.5 ± 0.8
C=CC(O)SP.OCCCO>>OCCCOCCC(O)SP,55.6 ± 0.8
CSS/C(C)=C(/C)OCl>>C=S.CC(=S)C(C)OCl,46.2 ± 0.7
C=NC(C)(C)/C=N\NC>>CN1CNC(C)(C)C=N1,43.2 ± 0.7